Computed barriers and reaction energies (gas phase, electronic energies; products apart; closed-shell steps only)

C=[N:1][C:2](O)(C(C)(N)NO)[OH:3] → C=[NH:1].CC(N)(NO)[C:2](O)=[O:3] (fragmentation): broken N1–C2, O3–H4; formed N1–H4; barrier 41.3 ± 0.7 kcal/mol, ΔE = 6.0 ± 0.7 kcal/mol

C=N[C:1](C(C)(N)NO)([OH:2])[OH:3] → C=N[C:1](C(C)(N)NO)=[O:2].[OH2:3] (loss of water): broken C1–O3, O2–H4; formed O3–H4; barrier 45.5 ± 0.7 kcal/mol, ΔE = 9.1 ± 0.7 kcal/mol

C[C:3](NO)([C:2](O)(O)N=[CH2:1])[NH2:4] → C[C:3](NO)=[NH:4].O[C:2](O)=N[CH3:1] (fragmentation): broken C2–C3, N4–H5; formed C1–H5; barrier 52.9 ± 0.7 kcal/mol, ΔE = 3.8 ± 0.7 kcal/mol

CC(NO)(C(O)(O)[N:2]=[CH2:1])[NH2:3] → CC1(NO)C(O)(O)[NH:2][CH2:1][NH:3]1 (rearrangement): broken N3–H4; formed C1–N3, N2–H4; barrier 53.1 ± 0.7 kcal/mol, ΔE = -7.8 ± 0.7 kcal/mol

N[C:3](NO)([C:2](O)(O)N=[CH2:1])[CH3:4] → N[C:3](NO)=[CH2:4].O[C:2](O)=N[CH3:1] (fragmentation): broken C2–C3, C4–H5; formed C1–H5; barrier 54.6 ± 0.7 kcal/mol, ΔE = 14.2 ± 0.7 kcal/mol

CC(N)(N[OH:3])C(O)(O)[N:2]=[CH2:1] → CC1(N)N[O:3][N:2]([CH3:1])C1(O)O (rearrangement): broken O3–H4; formed C1–H4, N2–O3; barrier 69.3 ± 2.1 kcal/mol, ΔE = 22.0 ± 0.7 kcal/mol

* * *

CC(C)(C)C1=C[CH2:1][S:2]1 → CC(C)(C)C(C=[CH2:1])=[S:2] (ring opening): broken C1–S2; barrier 28.9 ± 0.6 kcal/mol, ΔE = 0.2 ± 0.6 kcal/mol

* * *

CO[C@@H]1[O:1][C@:2]1(OC)[CH3:3] → COC([OH:1])[C:2](OC)=[CH2:3] (rearrangement): broken O1–C2, C3–H4; formed O1–H4; barrier 45.0 ± 0.3 kcal/mol, ΔE = -8.7 ± 0.3 kcal/mol

CO[C@@H:1]1[O:2][C@@:3]1(C)OC → CO[C:1](=[O:2])[CH:3](C)OC (rearrangement): broken C1–H4, O2–C3; formed C3–H4; barrier 46.9 ± 0.3 kcal/mol, ΔE = -32.6 ± 0.3 kcal/mol

CO[C@@]1(C)[C@H:1](OC)[O:2]1 → COC(C)([C:1]OC)[OH:2] (rearrangement): broken C1–O2, C1–H3; formed O2–H3; barrier 55.4 ± 0.3 kcal/mol, ΔE = 33.9 ± 0.3 kcal/mol